Calculated reaction energies (gas phase, no zero-point energy; products apart; from a machine-learned potential)

**FC[C@@H]1CCN[C@@H](F)CO1**
1. F.FCC1CCN=CCO1; reaction energy 15.5 ± 0.7 kcal/mol  (loss of hydrogen fluoride)
2. C=C[C@@H](CF)OC[C@@H](N)F; reaction energy 12.8 ± 0.7 kcal/mol
3. OCC(F)NC/C=C/CF; reaction energy 10.8 ± 0.7 kcal/mol
4. OCC(F)NCC/C=C/F; reaction energy 8.7 ± 0.7 kcal/mol
5. F.FCC1CCNC=CO1; reaction energy 14.1 ± 0.7 kcal/mol  (loss of hydrogen fluoride)
6. FC[C@@H]1CC[NH2+][C@@H](F)[CH-]O1; reaction energy 74.6 ± 0.7 kcal/mol  (hydrogen shift)
7. C=C(F)NCCC(O)CF; reaction energy 5.4 ± 0.7 kcal/mol
8. COC(CF)CC/N=C\F; reaction energy 15.0 ± 0.7 kcal/mol
9. C=N[C@@H](F)CO[C@@H](C)CF; reaction energy 15.2 ± 0.7 kcal/mol
10. C[C@H]1N[C@@H](F)CO[C@@H]1CF; reaction energy -3.1 ± 0.7 kcal/mol

* * *

**O=C(O)CC(=O)[S-]**
1. O=C(O)/C=C(/O)[S-]; reaction energy 1.3 ± 0.5 kcal/mol  ([1,3] hydrogen shift)
2. O=C(S)/C=C(\[O-])O; reaction energy 5.3 ± 0.5 kcal/mol
3. O=C(S)/C=C(/[O-])O; reaction energy -0.6 ± 0.5 kcal/mol

* * *

**ClC1=NO[Si@@H]2C[C@@H]2O1**
1. C=C[SiH]1ON1C(=O)Cl; reaction energy -31.4 ± 0.6 kcal/mol
2. ClC1=[NH+]O[Si-]2CC2O1; reaction energy 23.9 ± 0.6 kcal/mol  (hydrogen shift)

* * *

**CC/C(S)=C(/Cl)CC**
1. CCC(=S)C(Cl)CC; reaction energy -1.1 ± 0.6 kcal/mol
2. CCC(=C=S)CC.Cl; reaction energy 19.5 ± 0.6 kcal/mol  (loss of hydrogen chloride)
3. C.C=C(Cl)/C(S)=C/C; reaction energy 21.6 ± 0.6 kcal/mol  (loss of methane)
4. CC=C=C(Cl)CC.S; reaction energy 34.7 ± 0.6 kcal/mol  (loss of hydrogen sulfide)

* * *

**OC1=C(CS)NCCC1**
1. C=C1NCCCC1=O.S; reaction energy 8.6 ± 0.6 kcal/mol  (loss of hydrogen sulfide)
2. O[C@@H]1CCCN[C@]12CS2; reaction energy -4.4 ± 0.6 kcal/mol
3. OC1=C([CH-]S)[NH2+]CCC1; reaction energy 48.4 ± 0.6 kcal/mol  ([1,3] hydrogen shift)
4. OC1=C(CS)[NH2+]C[CH-]C1; reaction energy 69.3 ± 0.6 kcal/mol  (hydrogen shift)
5. C=CNC(CS)C(=C)O; reaction energy 16.2 ± 0.6 kcal/mol
6. CCCNC(=C=O)CS; reaction energy 21.4 ± 0.6 kcal/mol
7. C=S.OC1=CNCCC1; reaction energy 30.3 ± 0.6 kcal/mol

* * *

**C#CNCNS**
1. C=C=[NH+]CN[S-]; reaction energy 29.3 ± 2.0 kcal/mol  ([1,6] hydrogen shift)
2. C=C=N.C=NS; reaction energy 3.7 ± 0.4 kcal/mol
3. [C]1CSNCN1; reaction energy -2.7 ± 0.4 kcal/mol
4. C#CN.C=NS; reaction energy 17.8 ± 0.4 kcal/mol
5. C=C=NCNS; reaction energy -13.1 ± 0.4 kcal/mol